Calculated reactions, lowest barriers found (gas phase, no zero-point energy; relative to separate molecules; ±1.1 kcal/mol)

reaction, reaction energy, barrier (kcal/mol)
C=[N+]=[N-].CSC(=O)Cc1ccc(Cl)cc1>>CSC(=O)CC1=CC=C(Cl)[C@H]2N=NC[C@@H]12  -4.8  24.7
C=[N+]=[N-].CSC(=O)Cc1ccc(Cl)cc1>>CSC(=O)CC1=C[C@H]2N=NC[C@@]2(Cl)C=C1  -4.4  27.4
C=[N+]=[N-].CSC(=O)Cc1ccc(Cl)cc1>>C=N/N=S(/C)C(=O)Cc1ccc(Cl)cc1  27.0  33.9